Lowest calculated barriers found (electronic energies, gas phase; reactants and products apart; closed-shell steps only)

{"reactant": "CCC1CC(Cl)=C(N=O)O1", "reactions_kcal_mol": [{"product": "C/C=C/C/C(Cl)=C(\\O)N=O", "barrier": 59.9, "reaction_energy": 2.1, "error": 0.7}, {"product": "CCC/C=C(/Cl)C(=O)N=O", "barrier": 65.2, "reaction_energy": 5.0, "error": 2.1}, {"product": "C[C@@H]1[C@H]2C[C@]1(Cl)/C(=N/O)O2", "barrier": 66.6, "reaction_energy": -7.2, "error": 2.1}, {"product": "C/C=C/CC(Cl)C(=O)N=O", "barrier": 69.3, "reaction_energy": 3.8, "error": 2.1}, {"product": "CCC1C=C(Cl)/C(=N/O)O1", "barrier": 69.6, "reaction_energy": -22.9, "error": 0.7, "type": "[1,5] hydrogen shift"}, {"product": "CC/C=C\\C(Cl)C(=O)N=O", "barrier": 72.7, "reaction_energy": 6.2, "error": 2.1}]}

{"reactant": "CN(N)CC(=S)CO", "reactions_kcal_mol": [{"product": "C=C(S)CO.CN=N", "barrier": 33.4, "reaction_energy": 17.1, "error": 0.6}, {"product": "CN(N)/C=C(\\S)CO", "barrier": 52.9, "reaction_energy": 3.5, "error": 0.6}, {"product": "CN(N)C/C(S)=C\\O", "barrier": 62.7, "reaction_energy": -2.1, "error": 0.6, "type": "[1,3] hydrogen shift"}, {"product": "C=O.CN(N)CC=S", "barrier": 100.7, "reaction_energy": 26.1, "error": 0.6, "type": "loss of formaldehyde"}]}

{"reactant": "C=CCC(=S)C(=C)SC", "reactions_kcal_mol": [{"product": "C=CC1S/C1=C(/C)SC", "barrier": 50.7, "reaction_energy": 2.8, "error": 0.7}, {"product": "C=C/C=C(\\S)C(=C)SC", "barrier": 56.2, "reaction_energy": -4.2, "error": 0.6, "type": "[1,3] hydrogen shift"}, {"product": "C=C=C.CSC(C)=C=S", "barrier": 74.5, "reaction_energy": 38.1, "error": 0.6}]}

{"reactant": "CCSN(C)C(C)S", "reactions_kcal_mol": [{"product": "CCS[NH+](C)C(C)[S-]", "barrier": 31.6, "reaction_energy": 23.8, "error": 0.6, "type": "[1,3] hydrogen shift"}, {"product": "CC=S.CNC(C)S", "barrier": 57.1, "reaction_energy": 14.6, "error": 0.6}, {"product": "C/N=C(/C)S.CCS", "barrier": 64.1, "reaction_energy": 2.9, "error": 2.1}, {"product": "C.CCSN(C)C=S", "barrier": 82.8, "reaction_energy": 4.0, "error": 0.6, "type": "loss of methane"}, {"product": "CC=S.CCSNC", "barrier": 88.0, "reaction_energy": 20.2, "error": 0.6}]}

{"reactant": "O=C1CP(O)C1", "reactions_kcal_mol": [{"product": "C=C=O.C=PO", "barrier": 46.7, "reaction_energy": 32.4, "error": 0.4, "type": "retro-[2+2] cycloaddition"}, {"product": "OC1=CP(O)C1", "barrier": 70.2, "reaction_energy": 7.4, "error": 0.5, "type": "[1,3] hydrogen shift"}]}

{"reactant": "C=C/C(=C/S)C(N)N", "reactions_kcal_mol": [{"product": "C=C/C(=C/[S-])C(N)[NH3+]", "barrier": 10.9, "reaction_energy": 7.3, "error": 0.6, "type": "[1,5] hydrogen shift"}, {"product": "NC(N)C1=CCC1S", "barrier": 39.7, "reaction_energy": 7.8, "error": 0.6, "type": "ring closure (ring of 4)"}, {"product": "NC1[NH2+]CC=C1[CH-]S", "barrier": 44.3, "reaction_energy": 37.3, "error": 0.6, "type": "ring closure (ring of 5)"}, {"product": "C=C/C(C=N)=C/S.N", "barrier": 56.8, "reaction_energy": 8.2, "error": 0.6, "type": "loss of ammonia"}]}

{"reactant": "C=C(N)[SiH2]C.N#CN1NNC1=S", "reactions_kcal_mol": [{"product": "C=C([NH2+]C(=S)NN[N-]C#N)[SiH2]C", "barrier": 22.7, "reaction_energy": 2.4, "error": 0.9}, {"product": "C=C(NC1(S)NNN1C#N)[SiH2]C", "barrier": 28.9, "reaction_energy": -2.8, "error": 0.8, "type": "addition"}, {"product": "C=C(NC(=S)N(C#N)NN)[SiH2]C", "barrier": 41.5, "reaction_energy": -36.7, "error": 0.9}, {"product": "C=C(NC(=N)N1NNC1=S)[SiH2]C", "barrier": 48.1, "reaction_energy": -32.2, "error": 0.8, "type": "addition"}]}

{"reactant": "C=N[C@@H](C)[C@](O)(CC)CO", "reactions_kcal_mol": [{"product": "C/C=N/C.CCC(=O)CO", "barrier": 51.0, "reaction_energy": 8.8, "error": 0.7}, {"product": "CC[C@]1(O)COCN[C@H]1C", "barrier": 57.9, "reaction_energy": -11.5, "error": 0.7}, {"product": "C/C=N/C.CC/C(O)=C\\O", "barrier": 60.1, "reaction_energy": 24.1, "error": 0.7}, {"product": "C=NC(C)C(=O)CO.CC", "barrier": 92.0, "reaction_energy": 12.2, "error": 0.7, "type": "loss of ethane"}, {"product": "C=N[C@@H](C)[C@H](O)CC.C=O", "barrier": 103.1, "reaction_energy": 22.6, "error": 0.7, "type": "loss of formaldehyde"}]}